Computed reactions and their energies (gas phase, electronic energies; ±0.6 kcal/mol)

C([CH2:3][CH:2]1C=CN[CH:1]=C1)#[N:4]>>C(=[CH2:3])=[N:4][CH:1]1C=[CH:2]C=CN1
broken C2-C3; formed C1-N4
ΔE 29.3 kcal/mol

N#CCC1[CH:2]=[CH:1][NH:4]C=[CH:3]1>>N#CC[C@H]1[C@H:2]2[CH2:1][N:4]=C[C@@H:3]12
broken N4-H5; formed C1-H5, C2-C3
ΔE 12.6 kcal/mol

C(CC1C=CNC=[CH:1]1)#[N:2]>>[C]1CC2C=CNC=[C:1]2[NH:2]1
broken C1-H3; formed C1-N2, N2-H3
ΔE 41.7 kcal/mol